Computed reactions, easiest found (gas phase, electronic energies; reactants and products apart; closed-shell steps only; from a machine-learned potential)

Reactions of FC1=CCC(=C=C=S)C1
- FC1=C[C@@H]2C(=C=S)[C@@H]2C1: Ea = 52 ± 2 kcal/mol, ΔE 8 ± 1 kcal/mol
- FC1=CC[C@@H]2C(=C=S)[C@H]12: Ea = 54 ± 2 kcal/mol, ΔE 9 ± 1 kcal/mol
- FC1=CC=C(C=C=S)C1: Ea = 67 ± 1 kcal/mol, ΔE -13 ± 1 kcal/mol
- FC1=CCC(C=C=S)=C1: Ea = 67 ± 1 kcal/mol, ΔE -14 ± 1 kcal/mol
- FC1=CCC(C2=CS2)=C1: Ea = 72 ± 1 kcal/mol, ΔE 13 ± 1 kcal/mol
Reactions of COC(=O)ON1OS1.OP1CNC1
- COC(O)(ON1OS1)N1CP(O)C1: Ea = 33 ± 1 kcal/mol, ΔE -7 ± 1 kcal/mol
Reactions of CC1=CSC(C)CC1
- C=C(C)C=S.C=CC: Ea = 56 ± 1 kcal/mol, ΔE 42 ± 1 kcal/mol
- C=CCCC(C)C=S: Ea = 61 ± 1 kcal/mol, ΔE 26 ± 1 kcal/mol
- C[C@@H]1CC[C@@H](C)[C]S1: Ea = 67 ± 1 kcal/mol, ΔE 46 ± 1 kcal/mol
- C/C=C\C/C(C)=C\S: Ea = 73 ± 2 kcal/mol, ΔE 23 ± 1 kcal/mol
- C/C=C/C/C(C)=C\S: Ea = 73 ± 2 kcal/mol, ΔE 22 ± 1 kcal/mol
- C=CCC/C(C)=C\S: Ea = 75 ± 1 kcal/mol, ΔE 25 ± 1 kcal/mol
- C/C=C/CC(C)C=S: Ea = 75 ± 1 kcal/mol, ΔE 23 ± 1 kcal/mol
- C/C=C\CC(C)C=S: Ea = 79 ± 1 kcal/mol, ΔE 24 ± 1 kcal/mol
Reactions of FC1PCSS1
- FP1CSSC1: Ea = 43 ± 1 kcal/mol, ΔE -31 ± 1 kcal/mol
- C1=PCSS1.F: Ea = 50 ± 1 kcal/mol, ΔE 5 ± 1 kcal/mol
- C=PC(F)SS: Ea = 51 ± 1 kcal/mol, ΔE 19 ± 1 kcal/mol
- F/C=P/CSS: Ea = 56 ± 1 kcal/mol, ΔE 19 ± 1 kcal/mol
- F/C=P\CSS: Ea = 56 ± 1 kcal/mol, ΔE 19 ± 1 kcal/mol
Reactions of CC/C(C)=C/C(=N)N
- C=C(/C=C(/[NH-])[NH3+])CC: Ea = 52 ± 1 kcal/mol, ΔE 46 ± 1 kcal/mol
- CC1(C=C(N)N)CC1: Ea = 76 ± 1 kcal/mol, ΔE 16 ± 1 kcal/mol
- C/C=C(\C)C=C(N)N: Ea = 78 ± 1 kcal/mol, ΔE 8 ± 1 kcal/mol
- CCC(C)=C=C([NH-])[NH3+]: Ea = 79 ± 1 kcal/mol, ΔE 67 ± 1 kcal/mol
- CCC1(C)CC(=N)N1: Ea = 79 ± 1 kcal/mol, ΔE 7 ± 1 kcal/mol
- CC[C@@H](C)[C@H]1NC1=N: Ea = 84 ± 1 kcal/mol, ΔE 31 ± 1 kcal/mol
- C=C(C)CC.N#CN: Ea = 103 ± 1 kcal/mol, ΔE 20 ± 1 kcal/mol
Reactions of O[C@@H]1OCCP2N=NOC[C@@H]12
- C=O.N#N.OC1C=PCCO1: Ea = 17 ± 1 kcal/mol, ΔE -30 ± 1 kcal/mol
- N#N.O[C@@H]1OCCP2OC[C@@H]12: Ea = 18 ± 1 kcal/mol, ΔE -59 ± 1 kcal/mol
- C=CC(O)OCC/P=N/N=O: Ea = 48 ± 1 kcal/mol, ΔE 41 ± 1 kcal/mol
- O=CC1CON=NP1CCO: Ea = 51 ± 1 kcal/mol, ΔE 11 ± 1 kcal/mol
- C=CP1N=NOCC1C(O)O: Ea = 79 ± 1 kcal/mol, ΔE 12 ± 1 kcal/mol
Reactions of NNC#CCC(Cl)Br
- Br.NNC#C/C=C/Cl: Ea = 56 ± 1 kcal/mol, ΔE 16 ± 1 kcal/mol
- N=[NH+]/[C-]=C/CC(Cl)Br: Ea = 61 ± 1 kcal/mol, ΔE 17 ± 1 kcal/mol
- Cl.NNC#C/C=C/Br: Ea = 61 ± 1 kcal/mol, ΔE 15 ± 1 kcal/mol
Reactions of FC1=CN=[PH]=C1F.SCC1=NC1
- FC1=C(F)[C@@H]([C@]2(CS)CN2)N=P1: Ea = 9 ± 1 kcal/mol, ΔE -30 ± 1 kcal/mol
- FC1=CNPC1(F)SCC1=NC1: Ea = 35 ± 1 kcal/mol, ΔE -17 ± 1 kcal/mol
- FC1=C(F)[C@@H]([C@@]2(CS)C=N2)NP1: Ea = 39 ± 1 kcal/mol, ΔE -15 ± 1 kcal/mol
- F[C@@H]1C=NP[C@@]1(F)N1C=C1CS: Ea = 43 ± 1 kcal/mol, ΔE 13 ± 1 kcal/mol
- F[C@@H]1PN=C[C@@]1(F)N1C=C1CS: Ea = 44 ± 1 kcal/mol, ΔE 12 ± 1 kcal/mol
- FC1=CN=P(C2(CS)CN2)=C1F: Ea = 52 ± 1 kcal/mol, ΔE -35 ± 1 kcal/mol
Reactions of CC[C@@]1(N)OCC[C@]1(C)O
- CCC(=N)C(C)(O)CCO: Ea = 58 ± 1 kcal/mol, ΔE 7 ± 1 kcal/mol
- C=C1CCOC1(N)CC.O: Ea = 74 ± 1 kcal/mol, ΔE 18 ± 1 kcal/mol
- CC[C@@]1(N)[C@H](CO)[C@]1(C)O: Ea = 83 ± 1 kcal/mol, ΔE 23 ± 1 kcal/mol
- CCOC(N)(CC)C(C)=O: Ea = 88 ± 1 kcal/mol, ΔE 7 ± 1 kcal/mol
- CC[C@](C)(O)C(=O)[C@@H](C)N: Ea = 93 ± 1 kcal/mol, ΔE 0 ± 1 kcal/mol
Reactions of CCN1CCC[SiH2]C1
- C1CNC[SiH2]C1.C=C: Ea = 69 ± 1 kcal/mol, ΔE 23 ± 1 kcal/mol
- C=CC[SiH2]CNCC: Ea = 69 ± 1 kcal/mol, ΔE 16 ± 1 kcal/mol
- CCC[SiH]1CN1CC: Ea = 93 ± 2 kcal/mol, ΔE 12 ± 1 kcal/mol
- CCN1C[SiH2]CC1C: Ea = 110 ± 1 kcal/mol, ΔE 0 ± 1 kcal/mol
Reactions of C=C(O)S/C(=N\C)C(=O)OC
- C=C=O.CNC(=S)C(=O)OC: Ea = 45 ± 1 kcal/mol, ΔE -1 ± 1 kcal/mol
- C/N=C(\S)C(=O)OC.C=C=O: Ea = 54 ± 1 kcal/mol, ΔE 11 ± 1 kcal/mol
- C=CO.C=NC(=S)C(=O)OC: Ea = 57 ± 1 kcal/mol, ΔE 24 ± 1 kcal/mol
- CN=C=C(OC)OCC(O)=S: Ea = 65 ± 1 kcal/mol, ΔE 44 ± 1 kcal/mol
- C#CO.CNC(=S)C(=O)OC: Ea = 76 ± 1 kcal/mol, ΔE 33 ± 1 kcal/mol
- C/N=C1\SC(=O)COC1OC: Ea = 79 ± 2 kcal/mol, ΔE 0 ± 1 kcal/mol
Reactions of CCC(=C=CN)SC(C)CC
- C/C=C/C.CCC(=S)/C=C\N: Ea = 41 ± 1 kcal/mol, ΔE -6 ± 1 kcal/mol
- C=CCC.CCC(=S)/C=C\N: Ea = 43 ± 1 kcal/mol, ΔE -4 ± 1 kcal/mol
- CCC(=S)/C(=C/N)C(C)CC: Ea = 67 ± 1 kcal/mol, ΔE -20 ± 1 kcal/mol